Calculated reaction energies (gas phase, electronic energies; products apart; closed-shell steps only; from a machine-learned potential, ±0.6 kcal/mol)

reactant: O=P(O)(O)OCC(O)CCc1ccccc1
product: OP1(O)(O)OCC(CCc2ccccc2)O1
reaction energy: 6 kcal/mol

reactant: O=P(O)(O)OCC(O)CCc1ccccc1
product: CCc1ccccc1.O=CCOP(=O)(O)O
reaction energy: 17 kcal/mol

reactant: C=C(/N=C\C)C1CCC1
product: C=C/N=C(\C)C1CCC1
reaction energy: -2 kcal/mol

reactant: C=C(/N=C\C)C1CCC1
product: C1CCC1.C=C=NC=C
reaction energy: 34 kcal/mol

reactant: CB[C@H]1CS[C@@]1(C)F
product: CBSC/C=C(\C)F
reaction energy: -18 kcal/mol

reactant: CB[C@H]1CS[C@@]1(C)F
product: CB[C@](C)(F)[C@H]1CS1
reaction energy: 5 kcal/mol

reactant: CB[C@H]1CS[C@@]1(C)F
product: C=C(F)C(BC)CS
reaction energy: 6 kcal/mol

reactant: CB[C@H]1CS[C@@]1(C)F
product: C=S.CB/C=C(/C)F
reaction energy: 28 kcal/mol

reactant: CB[C@H]1CS[C@@]1(C)F
product: C=CBC.CC(F)=S
reaction energy: 19 kcal/mol

reactant: FC1(F)CC[C@H]2C[C@H]21
product: F.FC1=CC[C@H]2C[C@@H]12
reaction energy: 25 kcal/mol

reactant: FC1(F)CC[C@H]2C[C@H]21
product: CC1=CC(F)(F)CC1
reaction energy: -9 kcal/mol

reactant: FC1(F)CC[C@H]2C[C@H]21
product: C=C1CCCC1(F)F
reaction energy: -3 kcal/mol

reactant: FC1(F)CC[C@H]2C[C@H]21
product: CC1C=CCC1(F)F
reaction energy: -6 kcal/mol

reactant: FC1(F)CC[C@H]2C[C@H]21
product: F.FC1=C2CC2CC1
reaction energy: 61 kcal/mol

reactant: FC1(F)CC[C@H]2C[C@H]21
product: F[C@@H]1[C@@H]2C[C@@H]2C[C@@H]1F
reaction energy: 12 kcal/mol

reactant: FC1(F)CC[C@H]2C[C@H]21
product: FC1(F)C=CCCC1
reaction energy: -9 kcal/mol

reactant: C[C@H]1[SiH2][C@@H]1[C@](O)(CN)NP
product: CC(/C=C(\CN)NP)[SiH2]O
reaction energy: -47 kcal/mol

reactant: C[C@H]1[SiH2][C@@H]1[C@](O)(CN)NP
product: C[C@H]1[SiH2][C@@H]1C(=O)CN.NP
reaction energy: 4 kcal/mol

reactant: C[C@H]1[SiH2][C@@H]1[C@](O)(CN)NP
product: C[C@H]1[SiH2][C@@H]1/C(CN)=N\P.O
reaction energy: 11 kcal/mol

reactant: C=C1CCC(C)C1(C)C
product: C=CCCC(C)=C(C)C
reaction energy: 18 kcal/mol

reactant: C=C1CCC(C)C1(C)C
product: C/C=C/CC(C)=C(C)C
reaction energy: 16 kcal/mol